Isomers by computed energy, kJ/mol (gas phase, no zero-point energy; best shapes found; from a machine-learned potential)

| isomer | energy |
|---|---|
| CC1C2=C(COC=N2)P1C | 0 |
| CC1C2=NCOC=C2P1C | 15 ± 3 |
| C=NC1=C(C=O)P(C)C1C | 29 ± 3 |
| C=PC1=COCN/C1=C\C | 41 ± 3 |

| isomer | energy |
|---|---|
| C[C@@H]1O[Si@H](C)S1 | 0 |
| C[SiH2]OC(C)=S | 61 ± 2 |
| C[SiH2]SC(C)=O | 72 ± 2 |
| C=C(S)O[SiH2]C | 131 ± 2 |
| C/C=[S+]/[SiH](C)[O-] | 139 ± 2 |

| isomer | energy |
|---|---|
| CC1(N)C=CCO1 | 0 |
| C=CCOC(C)=N | 26 ± 2 |
| C=CC(O)C(C)=N | 31 ± 2 |
| C=CC(O)C(=C)N | 54 ± 2 |
| C=C(N)O/C=C\C | 63 ± 2 |
| C=C[C@@H]1O[C@@]1(C)N | 81 ± 2 |
| C=C=CC(C)(N)O | 88 ± 2 |

| isomer | energy |
|---|---|
| C=NC(N)C(C)=O | 0 |
| C=N/C(N)=C\CO | 54 ± 2 |
| C=N[C@@H](N)[C@H]1CO1 | 120 ± 2 |

| isomer | energy |
|---|---|
| C[C@@H]1C[C@@H](F)[Si@]1(N)O | 0 |
| C[C@]1(CCF)O[Si@@H]1N | 121 ± 2 |
| CC(=O)[Si@@H](N)[C@@H](C)F | 149 ± 2 |
| C[C@@]1(O)C[C@@H](F)[Si@@H]1N | 190 ± 2 |

| isomer | energy |
|---|---|
| CNCOC(=O)N=S | 0 |
| CN(C)OSN=C=O | 102 ± 9 |
| C[N+]1(C)OC([O-])=NS1 | 132 ± 9 |
| CN(C)OC(=O)N=S | 160 ± 9 |
| CN(C)OC12N=S1O2 | 205 ± 9 |